Isomers by computed energy, kcal/mol (gas phase, no zero-point energy; best shapes found; ±0.6 kcal/mol)

| isomer | energy |
|---|---|
| CC(=O)[C@@H]1CN[C@H]1C=O | 0 |
| CC(=O)C1CN/C1=C/O | 6 |
| CC(=O)[C@@H]1CN2[C@H]1[C@H]2O | 20 |
| C[C@@]1(O)OC=C2NC[C@H]21 | 23 |
| C[C@@]1(O)[C@H]2CN[C@]21C=O | 23 |
| C[C@@]1(O)[C@@H](O)C2=NC[C@@H]21 | 46 |